Calculated reactions, lowest barriers found (gas phase, no zero-point energy; relative to the pair in contact; products in contact; from a machine-learned potential, ±0.8 kcal/mol)

**O=S(=O)(Cl)Cc1ccccc1.[Br-]**

| product | barrier (kcal/mol) | reaction energy (kcal/mol) |
|---|---|---|
| O=S(=O)(Br)Cc1ccccc1.[Cl-] | 15.7 | 5.4 |
| BrCc1ccccc1.O=S([O-])Cl | 17.8 | -7.5 |
| C=C1C=CC=CC1Br.O=S([O-])Cl | 35.9 | 23.6 |
| Brc1ccccc1.C=S(=O)([O-])Cl | 68.3 | 39.5 |

**CC(C)CS(=O)(=O)Cl.[C-]#N**

| product | barrier (kcal/mol) | reaction energy (kcal/mol) |
|---|---|---|
| C#N.CC(C)C=S(=O)([O-])Cl | 8.5 | 1.0 |
| CC(C)CS(=O)(=O)C#N.[Cl-] | 9.7 | -12.9 |
| CC(C)CS(=O)[O-].N#CCl | 12.9 | 5.2 |
| CC(C)CC#N.O=S([O-])Cl | 17.5 | -50.7 |
| [C-]#[N+]S(=O)(=O)CC(C)C.[Cl-] | 38.2 | 19.7 |
| CC(C)CS(=O)Cl.N#C[O-] | 38.4 | -22.6 |

**CC(=O)[O-].O=S(=O)(Cl)Cc1ccccc1**

| product | barrier (kcal/mol) | reaction energy (kcal/mol) |
|---|---|---|
| CC(=O)O.O=S([O-])(Cl)=Cc1ccccc1 | 5.3 | 1.3 |
| CC(=O)OCc1ccccc1.O=S([O-])Cl | 15.5 | -22.9 |
| C=S(=O)([O-])Cl.CC(=O)Oc1ccccc1 | 58.9 | 23.0 |